Calculated reactions, lowest barriers found (gas phase, electronic energies; reactants and products apart; ±0.8 kcal/mol)

From CC(=O)N(N)P.CC(C)([SiH3])S
  CC(C)([SiH3])SC(C)(O)N(N)P   energy change +7.9 kcal/mol   activation energy 33.0 kcal/mol  (addition)
  CC(C)(S)[SiH2]N(N)P.CC=O   energy change -4.1 kcal/mol   activation energy 43.4 kcal/mol
  C[C@]([SiH3])(S)C[C@](C)(O)N(N)P   energy change +7.9 kcal/mol   activation energy 77.3 kcal/mol  (addition)